Calculated reactions, lowest barriers found (gas phase, no zero-point energy; reactants and products apart; closed-shell steps only)

product, reaction energy, barrier (eV)

From C/C=C1\N=CC(N)O1
CCC(=O)/N=C\C=N	0.08 ± 0.02	2.26 ± 0.02
C/C=C1\N[C@H]2N[C@H]2O1	1.09 ± 0.02	3.44 ± 0.02
C=CC1=NCC(N)O1	-0.23 ± 0.02	3.99 ± 0.03  ([1,5] hydrogen shift)
From CC(CN)[SiH2]N
C=CC.N[SiH2]N	-0.10 ± 0.02	1.85 ± 0.02  (loss of propene)
C[C@H]1CN[Si@@H]1N.[H][H]	0.41 ± 0.02	2.42 ± 0.02  (loss of hydrogen)
C/C=C\N.N[SiH3]	1.11 ± 0.02	2.75 ± 0.02
C=C(C)[SiH2]N.N	0.51 ± 0.02	2.94 ± 0.02  (loss of ammonia)
C[C-](CN)[SiH2][NH3+]	2.25 ± 0.02	3.00 ± 0.02  ([1,3] hydrogen shift)
C[C@H]1[C@H](N)[Si@@H]1N.[H][H]	2.10 ± 0.02	3.83 ± 0.02  (loss of hydrogen)
From C=COC(C)CN
C=CCN.CC=O	0.43 ± 0.02	2.05 ± 0.02  (loss of acetaldehyde)
C/C=C/N.CC=O	0.16 ± 0.02	2.10 ± 0.02  (loss of acetaldehyde)
C/C=C\N.CC=O	0.15 ± 0.02	2.15 ± 0.02  (loss of acetaldehyde)
C[C@H]1CN[C@@H](C)O1	-0.74 ± 0.02	2.43 ± 0.02
C/C=C/N.C=CO	0.56 ± 0.02	3.04 ± 0.02
C[C@H]1O[C@@H](C)[C@@H]1N	-0.12 ± 0.02	4.03 ± 0.02
CC1CNCCO1	-0.54 ± 0.02	4.62 ± 0.03
From C/N=N/CN.O[SiH]1COC1
C/N=N/CN[Si]1(O)COC1.[H][H]	-0.61 ± 0.03	1.64 ± 0.03
CN(NCN)[Si]1(O)COC1	-1.70 ± 0.03	2.09 ± 0.03  (addition)
C/N=N/C[NH2+][SiH]([O-])COC	-0.89 ± 0.03	2.61 ± 0.03
NC/N=N/C[Si]1(O)COC1.[H][H]	0.11 ± 0.03	2.81 ± 0.03
From C/C=C1\NC2=CC2(C)N1
C=c1[nH]/c(=C\C)nc1C	-3.35 ± 0.03	2.39 ± 0.04
From CNC1=CC[C@H]2[C@@H](C#N)P12
C=C/C(NC)=P\C=C/C#N	0.77 ± 0.03	2.47 ± 0.09
CNc1cccp1C=C=N	0.82 ± 0.03	2.47 ± 0.03
CNC1=PC(C#N)CC=C1	-0.15 ± 0.03	2.47 ± 0.03
CNC1=PC(C#N)C=CC1	0.04 ± 0.03	2.60 ± 0.03
C/N=C1\[C@@H]2C[C@H]3[C@@H](C2=N)P13	0.08 ± 0.03	2.87 ± 0.03
From C/C=C(\C)C(C)(C)SCC
C=C(C)/C(C)=C/C.CCS	0.85 ± 0.03	2.74 ± 0.09
C[C@H]1CCSC(C)(C)[C@@H]1C	-0.82 ± 0.03	4.35 ± 0.03
C/C=C(\C)SC(C)(C)CC	-0.01 ± 0.03	4.39 ± 0.09
From C[C@H]1ON[C@@H](O/N=C/Cl)O1
CC1OC=NO1.O/N=C/Cl	0.30 ± 0.03	2.00 ± 0.03
C=COC(NO)O/N=C/Cl	0.79 ± 0.03	3.08 ± 0.03
From CC1=C(Cl)C=NP1.CN1C=C(C#N)N1C
CC1=C(Cl)C(/N=C/C2=CN(C)N2C)N=P1	-0.09 ± 0.05	1.40 ± 0.05  (addition)
From CC#CP(N)N1CC1
C=C=[C-]P(N)[NH+]1CC1	1.81 ± 0.02	2.11 ± 0.03  ([1,5] hydrogen shift)
C=C=C=PN1CC1.N	1.78 ± 0.02	2.29 ± 0.03  (loss of ammonia)
C1=NC1.CC=C=PN	1.79 ± 0.02	2.31 ± 0.02
C#CC.N=PN1CC1	1.21 ± 0.02	3.09 ± 0.02
CC=C=P(=N)N1CC1	1.34 ± 0.02	3.60 ± 0.09  ([1,4] hydrogen shift)
From CCSC(C)=C=C(C)C
CC#CC(C)C.CC=S	1.07 ± 0.03	1.90 ± 0.03
C=C.CC(=S)C=C(C)C	0.54 ± 0.03	1.95 ± 0.03  (loss of ethylene)
C=C(C)C#CC.CCS	1.04 ± 0.03	2.63 ± 0.09
From NC(N)(O)C1=CCC1(O)S
C=C/C(=C(/O)S)C(N)(N)O	-0.40 ± 0.03	1.44 ± 0.03  (ring opening)
NC(N)(O)C1=CCC1=O.S	0.41 ± 0.03	2.04 ± 0.03  (loss of hydrogen sulfide)
N=C(N)C1=CCC1(O)S.O	0.27 ± 0.03	2.11 ± 0.03  (loss of water)
NC(N)(O)C1=CC=C1S.O	2.07 ± 0.03	3.39 ± 0.03  (loss of water)